Isomers by computed energy, kJ/mol (gas phase, electronic energies; best shapes found; ±2 kJ/mol)

CCSC(=O)NO  0
O=C(CCS)NO  8
O/N=C(\O)CCS  14
ONC1(O)CCS1  83